[R]C1CN1 with silane: calculated barriers against R (gas phase, electronic energies; reactants and products apart; closed-shell steps only; lowest routes found; from a machine-learned potential, ±1.8 kJ/mol)

R = aminomethyl: NCC1CN1.[SiH4] → NC[C@H]1N[C@@H]1[SiH3].[H][H]

barrier, reaction energy (kJ/mol)
- H  325  23
- fluoro  330  25
- methylthio  336  24
- aminomethyl  321  23
- difluoromethyl  340  24